Calculated reactions (electronic energies, gas phase; closed-shell steps only; from a machine-learned potential)

Reactant: CCC1=CSCCN1C
Product: C=C.CC/C(C=S)=N\C
Barrier: 54 ± 1 kcal/mol

Reactant: CCC1=CSCCN1C
Product: C=CN(C)/C(=C\S)CC
Barrier: 70 ± 2 kcal/mol

Reactant: CCC1=CSCCN1C
Product: C=CS/C=C(/CC)NC
Barrier: 73 ± 1 kcal/mol

Reactant: CCC1=CSCCN1C
Product: C=CN(C)C(C=S)CC
Barrier: 83 ± 1 kcal/mol

Reactant: NC1(N)CCN=C=C1F
Product: C=C.N#CC(F)=C(N)N
Barrier: 22 ± 1 kcal/mol

Reactant: NC1(N)CCN=C=C1F
Product: NC1=NCCC(N)=C1F
Barrier: 63 ± 1 kcal/mol

Reactant: [C-]#[N+]C[C]N=S
Product: [C-]#[N+]C=C=NS
Barrier: 51 ± 1 kcal/mol

Reactant: C=C(C)C(C)(C)CP/C=C/C
Product: C=C(C)C(C)(C)C/P=C/CC
Barrier: 59 ± 1 kcal/mol

Reactant: C[N+](C)(CBr)[B-](F)(F)F
Product: C=[N+](C)[B-](F)(F)F.CBr
Barrier: 83 ± 1 kcal/mol

Reactant: C[N+](C)(CBr)[B-](F)(F)F
Product: CF.CN(CBr)B(F)F
Barrier: 84 ± 1 kcal/mol

Reactant: C[N+](C)(CBr)[B-](F)(F)F
Product: C[N+]1(C)C(Br)[B-]1(F)F.F
Barrier: 86 ± 1 kcal/mol

Reactant: C[N+](C)(CBr)[B-](F)(F)F
Product: CN(C)B(F)F.FCBr
Barrier: 90 ± 1 kcal/mol

Reactant: C[C@H]1CO[C@]1(O)C=O
Product: C[C@H]1COC(=O)[C@H]1O
Barrier: 34 ± 1 kcal/mol

Reactant: C[C@H]1CO[C@]1(O)C=O
Product: CC(CO)C(=O)C=O
Barrier: 41 ± 1 kcal/mol

Reactant: C[C@H]1CO[C@]1(O)C=O
Product: C/C=C(\O)C=O.C=O
Barrier: 54 ± 2 kcal/mol

Reactant: C[C@H]1CO[C@]1(O)C=O
Product: C=CCO/C(O)=C/O
Barrier: 57 ± 1 kcal/mol

Reactant: C[C@H]1CO[C@]1(O)C=O
Product: CC1COC1=O.[C-]#[O+].[H][H]
Barrier: 61 ± 1 kcal/mol